Calculated reactions, lowest barriers found (electronic energies, gas phase; products apart; closed-shell steps only; from a machine-learned potential)

Reactions of NCC1CC1
- C=CCCN: Ea = 295 ± 9 kJ/mol; energy change -25 ± 1 kJ/mol
- C/C=C/CN: Ea = 297 ± 9 kJ/mol; energy change -31 ± 1 kJ/mol
- C=C(C)CN: Ea = 299 ± 9 kJ/mol; energy change -36 ± 1 kJ/mol
- CC/C=C/N: Ea = 304 ± 8 kJ/mol; energy change -46 ± 1 kJ/mol
- [NH3+]C[C-]1CC1: Ea = 316 ± 2 kJ/mol; energy change 313 ± 2 kJ/mol  ([1,3] hydrogen shift)
- C[C@@H]1C[C@H]1N: Ea = 393 ± 8 kJ/mol; energy change -8 ± 1 kJ/mol
- N=CC1CC1.[H][H]: Ea = 433 ± 1 kJ/mol; energy change 117 ± 2 kJ/mol  (loss of hydrogen)
- C1CC1.C=N: Ea = 435 ± 2 kJ/mol; energy change 97 ± 2 kJ/mol
Reactions of C[C@H]([C@H](C)C#N)[C@@H](N)F
- C[C@H](C#N)[C@@H](C)C=N.F: Ea = 196 ± 3 kJ/mol; energy change 69 ± 3 kJ/mol  (loss of hydrogen fluoride)
- C/C(=C/N)C(C)C#N.F: Ea = 198 ± 3 kJ/mol; energy change 72 ± 3 kJ/mol  (loss of hydrogen fluoride)
- C[C@H]1[C@H](F)NC(=N)[C@H]1C: Ea = 300 ± 3 kJ/mol; energy change -23 ± 3 kJ/mol
- C[C@@H]1[C]NC[C@H]1[C@@H](N)F: Ea = 397 ± 3 kJ/mol; energy change 166 ± 3 kJ/mol
- C/C=C(/C)C(N)F.[C-]#[NH+]: Ea = 427 ± 3 kJ/mol; energy change 195 ± 3 kJ/mol
- CCC(C)C#N.N=CF: Ea = 461 ± 3 kJ/mol; energy change 87 ± 3 kJ/mol
- C[C@@H]1C(=N)[C@]1(C)[C@@H](N)F: Ea = 480 ± 3 kJ/mol; energy change 162 ± 3 kJ/mol